Computed reactions, easiest found (gas phase, electronic energies; relative to separate molecules; products apart, ions in contact; from a machine-learned potential)

**COPSC(CSC)OC#N**
→ COPS/C=C/SC.N=C=O: Ea = 122 ± 3 kJ/mol   ΔE -39 ± 3 kJ/mol  (loss of isocyanic acid)
→ COP1N[C]OC(CSC)S1: Ea = 267 ± 9 kJ/mol   ΔE +14 ± 3 kJ/mol
→ C#N.COPSC(C=O)SC: Ea = 333 ± 3 kJ/mol   ΔE +16 ± 3 kJ/mol  (loss of hydrogen cyanide)

**CNOC1=CN1.N#COC(S)S**
→ CNOC1=C[NH2+]1.N#COC([S-])S: Ea = -25 ± 4 kJ/mol   ΔE -33 ± 4 kJ/mol  (hydrogen transfer between molecules)